[R]CNC(=O)CN ([1,3] hydrogen shift): calculated barriers against R (electronic energies, gas phase; closed-shell steps only; lowest routes found; ±2 kJ/mol)

R = formyl: NCC(=O)NCC=O → N/C=C(\[O-])[NH2+]CC=O

| R | barrier relative to R = H (kJ/mol) | reaction energy (kJ/mol) |
|---|---|---|
| methyl | -16 | 188 |
| formyl | -15 | 193 |
| vinyl | -15 | 192 |
| 2-furyl | -15 | 189 |
| silyl | -14 | 188 |
| isopropyl | -13 | 188 |
| allyl | -12 | 195 |
| ethyl | -11 | 188 |
| methoxy | -5 | 197 |
| H | 0 | 168 |
| dihydroxyboryl | 2 | 196 |
(R = H: 334 kJ/mol)